Lowest calculated barriers found (gas phase, no zero-point energy; from a machine-learned potential)

{"reactant": "C[C@H]1[C@@H]2CC=C([C@@H]1C)[C@H]2C", "reactions_kcal_mol": [{"product": "C=C[C@@]12[C@@H]([C@H](C)[C@H]1C)[C@@H]2C", "barrier": 45.1, "reaction_energy": -14.6, "error": 2.1, "type": "[1,3] shift of a group"}, {"product": "C/C=C1/[C@H](C)[C@@H](C)[C@@H]2C[C@H]12", "barrier": 46.7, "reaction_energy": -35.1, "error": 2.0, "type": "[1,3] shift of a group"}]}